Calculated reactions and barriers (gas phase, no zero-point energy; relative to separate molecules)

CC(N=[O:4])=[CH2:3].C[C@@H]1C[Si@@H:1]1[SH:2]>>C/C(=N\[O:4][Si@H:1]1C[C@H]1C)[CH2:3][SH:2]
broken Si1-S2; formed Si1-O4, S2-C3
Ea = 21.1 ± 0.7 kcal/mol   reaction energy -38.5 ± 0.7 kcal/mol

C[C:4](N=O)=[CH2:3].C[C@@H:1]1C[Si@@H:2]1S>>C[C@@H:1]1C[Si@H:2](S)[C@@:4](C)(N=O)[CH2:3]1
broken C1-Si2; formed C1-C3, Si2-C4
Ea = 28.6 ± 0.8 kcal/mol   reaction energy -53.6 ± 0.7 kcal/mol

C=C(C)[N:2]=[O:3].C[C@@H]1C[Si@@H:1]1S>>C=C(C)[NH:2][O:3][Si@:1]1(S)C[C@H]1C
broken Si1-H4; formed Si1-O3, H4-N2
Ea = 29.1 ± 2.1 kcal/mol   reaction energy -52.6 ± 0.7 kcal/mol